Easiest reactions found, calculated (gas phase, electronic energies; machine-learned potential, ±0.7 kcal/mol)

{"reactant": "CC[C@@]1(N)SC[C@@]1(S)OC", "reactions_kcal_mol": [{"product": "CCC(=N)C(S)(CS)OC", "barrier": 32.0, "reaction_energy": 3.9}, {"product": "CCC(N)(SC)C(=S)OC", "barrier": 68.3, "reaction_energy": -6.8}]}